Easiest reactions found, calculated (electronic energies, gas phase; reactants and products apart; closed-shell steps only; from a machine-learned potential)

Start: O=CC(/C=C/C1CC1)CC(=O)O
  O=C1C[C@H](/C=C/C2CC2)[C@@H](O)O1   ΔE -13 ± 2 kJ/mol, barrier 209 ± 2 kJ/mol
  C=C(C)/C=C/C(C=O)CC(=O)O   ΔE -52 ± 2 kJ/mol, barrier 308 ± 9 kJ/mol
  CC(C=O)/C=C/C1CC1.O=C=O   ΔE -14 ± 2 kJ/mol, barrier 330 ± 2 kJ/mol
  O=C[C@H]1C=C(O)O[C@@H]1CC1CC1   ΔE +73 ± 2 kJ/mol, barrier 341 ± 2 kJ/mol

Start: C=C1CCC(C)(C)CS1
  CC1(C)CCC2(CS2)C1   ΔE +7 ± 3 kJ/mol, barrier 305 ± 9 kJ/mol
  C=C1[CH-]CC(C)(C)C[SH+]1   ΔE +325 ± 3 kJ/mol, barrier 355 ± 3 kJ/mol
  C=CCCC(C)(C)C=S   ΔE +93 ± 3 kJ/mol, barrier 377 ± 9 kJ/mol
  C#CCCC(C)(C)CS   ΔE +147 ± 3 kJ/mol, barrier 379 ± 3 kJ/mol
  [CH-]=C1CCC(C)(C)C[SH+]1   ΔE +380 ± 3 kJ/mol, barrier 382 ± 3 kJ/mol
  C[C@]12CC[C@](C)(C1)SC2   ΔE -54 ± 3 kJ/mol, barrier 388 ± 3 kJ/mol
  C=C=CCC(C)(C)CS   ΔE +139 ± 3 kJ/mol, barrier 389 ± 3 kJ/mol
  CC1(C)CCC=CSC1   ΔE +14 ± 3 kJ/mol, barrier 518 ± 3 kJ/mol

Start: C=P(C)(C)C.COCOCN
  CCP(C)(C)(C)OCOCN   ΔE -105 ± 3 kJ/mol, barrier 264 ± 3 kJ/mol

Start: O=CC(Br)/C=C/c1cccs1
  [O-]C/C(Br)=C\C=C1/C=CC=[S+]1   ΔE +245 ± 9 kJ/mol, barrier 250 ± 3 kJ/mol
  O=C[C@]1(Br)C[C@@H]1c1cccs1   ΔE +35 ± 3 kJ/mol, barrier 255 ± 3 kJ/mol
  O=CC(Br)C=C=C1C=CCS1   ΔE +131 ± 3 kJ/mol, barrier 456 ± 3 kJ/mol

Start: C1=CCC=C1.COCOCO
  COCOCOC1C=CCC1   ΔE -39 ± 2 kJ/mol, barrier 233 ± 2 kJ/mol
  COCO[C@H](O)[C@H]1C=CCC1   ΔE -94 ± 2 kJ/mol, barrier 245 ± 9 kJ/mol
  COCOCOC1CC=CC1   ΔE -38 ± 2 kJ/mol, barrier 257 ± 2 kJ/mol
  CC1C=CC=C1.OCOCO   ΔE -37 ± 2 kJ/mol, barrier 339 ± 9 kJ/mol
  CO[C@H](OCO)[C@@H]1C=CCC1   ΔE -85 ± 2 kJ/mol, barrier 403 ± 2 kJ/mol

Start: CS(=O)COCOCCF
  C[S+](O)[CH-]OCOCCF   ΔE +126 ± 3 kJ/mol, barrier 213 ± 3 kJ/mol
  [CH2-][S+](O)COCOCCF   ΔE +120 ± 3 kJ/mol, barrier 220 ± 3 kJ/mol
  C=COCOCS(C)=O.F   ΔE +49 ± 3 kJ/mol, barrier 294 ± 3 kJ/mol
  C=CF.CS(=O)COCO   ΔE +42 ± 3 kJ/mol, barrier 329 ± 3 kJ/mol
  O=COCCF.[CH2-][S+](C)O   ΔE +56 ± 3 kJ/mol, barrier 377 ± 9 kJ/mol